Computed reactions, easiest found (gas phase, no zero-point energy; ±2 kJ/mol)

From C/N=C/C(=O)NO

| product | barrier (kJ/mol) | reaction energy (kJ/mol) | kind |
|---|---|---|---|
| C/[NH+]=C/C([O-])=N/O | 118 | 70 | [1,4] hydrogen shift |